Isomers by computed energy, kcal/mol (electronic energies, gas phase; best shapes found; from a machine-learned potential, ±0.7 kcal/mol)

| isomer | energy |
|---|---|
| C=C1C[C@@](C)(O)[C@](O)(F)C1 | 0.0 |
| C=C1C[C@@](C)(O)[C@@](C)(F)O1 | 1.8 |
| C#CC[C@@](C)(O)[C@](C)(O)F | 28.5 |